Loss of methane: 5 computed examples (electronic energies, gas phase; products apart; closed-shell steps only; ±3 kJ/mol)

(barrier, reaction energy; kJ/mol)
C[Si](C)(C)C/C=C/C1CC1 | C.C=[Si](C)C/C=C/C1CC1 | 402 | 224
CS/C=C\CC(=O)O | C.O=C(O)/C=C/C=S | 286 | 63
CC(=O)CN(C)CO | C.CN1COC(=O)C1 | 311 | -19
CC(=O)CN(C)CO | C.CN(C=C=O)CO | 346 | 125
COC/C=C/NC(C)=O | C.COC/C=C/N=C=O | 366 | 73